Computed reactions, easiest found (electronic energies, gas phase; products apart; ±2 kJ/mol)

**O=NSC(=O)CBr**
1. O=C(CBr)ON=S; activation energy 89 kJ/mol   ΔE = 19 kJ/mol
2. O=C=CBr.ON=S; activation energy 183 kJ/mol   ΔE = 155 kJ/mol
3. O=C(Br)CON=S; activation energy 188 kJ/mol   ΔE = 35 kJ/mol
4. O=C=S.O=NCBr; activation energy 207 kJ/mol   ΔE = -23 kJ/mol
5. O=C1CS1.O=NBr; activation energy 243 kJ/mol   ΔE = 93 kJ/mol
6. O=NSC1(Br)CO1; activation energy 291 kJ/mol   ΔE = 128 kJ/mol

* * *

**C=C(O)CO/C(=C/C)CC**
1. C=C(O)CC(C)C(=O)CC; activation energy 140 kJ/mol   ΔE = -98 kJ/mol
2. C=C1COC(CC)(CC)O1; activation energy 170 kJ/mol   ΔE = -64 kJ/mol
3. C=C(O)[CH-][O+]=C(CC)CC; activation energy 239 kJ/mol   ΔE = 175 kJ/mol
4. C/C=C1/OC[C@@](C)(O)[C@@H]1C; activation energy 386 kJ/mol   ΔE = -77 kJ/mol